Computed reactions, easiest found (electronic energies, gas phase; relative to separate molecules; products apart, ions in contact; closed-shell steps only; machine-learned potential)

{
  "reactant": "CC(CS)C(C)(C)CCl",
  "reactions_ev": [
    {
      "product": "CC[C@](C)(Cl)[C@H](C)CS",
      "reaction_energy": -0.12,
      "barrier": 2.74,
      "error": 0.03
    },
    {
      "product": "CC(CS)CC(C)(C)Cl",
      "reaction_energy": -0.13,
      "barrier": 2.94,
      "error": 0.03
    },
    {
      "product": "C=C(C)C(C)(C)CCl.S",
      "reaction_energy": 0.74,
      "barrier": 2.97,
      "error": 0.03,
      "type": "loss of hydrogen sulfide"
    },
    {
      "product": "C=S.CCC(C)(C)CCl",
      "reaction_energy": 1.04,
      "barrier": 3.31,
      "error": 0.03
    },
    {
      "product": "C.C=C(CCl)C(C)CS",
      "reaction_energy": 0.84,
      "barrier": 3.87,
      "error": 0.09,
      "type": "loss of methane"
    },
    {
      "product": "CC(C)=CCl.CCCS",
      "reaction_energy": 0.85,
      "barrier": 4.73,
      "error": 0.03
    }
  ]
}

* * *

{
  "reactant": "CC#CP(S)CNN",
  "reactions_ev": [
    {
      "product": "C=NN.CC=C=PS",
      "reaction_energy": 0.69,
      "barrier": 1.79,
      "error": 0.03
    },
    {
      "product": "C#CC.[S-]P1CN[NH2+]1",
      "reaction_energy": 1.1,
      "barrier": 2.3,
      "error": 0.02
    },
    {
      "product": "C/C=C1/SP1CNN",
      "reaction_energy": -0.24,
      "barrier": 2.4,
      "error": 0.03
    },
    {
      "product": "CC(=C=PS)CNN",
      "reaction_energy": 0.01,
      "barrier": 2.43,
      "error": 0.02,
      "type": "[1,3] shift of a group"
    },
    {
      "product": "CC#CP(S)C=N.N",
      "reaction_energy": -0.44,
      "barrier": 2.71,
      "error": 0.02,
      "type": "loss of ammonia"
    },
    {
      "product": "CC1=CP(S)CN1N",
      "reaction_energy": -1.4,
      "barrier": 3.45,
      "error": 0.03
    }
  ]
}

* * *

{
  "reactant": "C=C(OCN)C(O)(Cl)NO",
  "reactions_ev": [
    {
      "product": "C=C(OCN)C(=O)NO.Cl",
      "reaction_energy": -0.12,
      "barrier": 0.76,
      "error": 0.03,
      "type": "loss of hydrogen chloride"
    },
    {
      "product": "C=N.CC(=O)C(O)(Cl)NO",
      "reaction_energy": 0.13,
      "barrier": 1.29,
      "error": 0.03
    },
    {
      "product": "C=C(OCN)/C(Cl)=N/O.O",
      "reaction_energy": 0.38,
      "barrier": 2.71,
      "error": 0.03,
      "type": "loss of water"
    }
  ]
}

* * *

{
  "reactant": "C=C/C(=C(\\N)CS)C(C)N",
  "reactions_ev": [
    {
      "product": "C/C=C(\\C(=N)CS)C(C)N",
      "reaction_energy": -0.07,
      "barrier": 1.29,
      "error": 0.03,
      "type": "[1,5] hydrogen shift"
    },
    {
      "product": "C/C=C1\\[C@H](N)C[C@]1(N)CS",
      "reaction_energy": 0.29,
      "barrier": 3.02,
      "error": 0.09
    }
  ]
}

* * *

{
  "reactant": "C/C(O)=C(/P)Br.C=C/C=C(/F)Br",
  "reactions_ev": [
    {
      "product": "C[C@H](/C=C(/F)Br)[C@@](C)(O)C(=P)Br",
      "reaction_energy": -0.72,
      "barrier": 1.19,
      "error": 0.09,
      "type": "addition"
    },
    {
      "product": "CC(=O)C(P)(Br)CC/C=C(/F)Br",
      "reaction_energy": -1.17,
      "barrier": 1.33,
      "error": 0.04,
      "type": "addition"
    },
    {
      "product": "C[C@]1(O)[C@](F)(Br)C=CC[C@]1(P)Br",
      "reaction_energy": -1.66,
      "barrier": 1.38,
      "error": 0.04,
      "type": "[4+2] cycloaddition"
    },
    {
      "product": "C=C[C@H]([C@H](F)Br)[C@](P)(Br)C(C)=O",
      "reaction_energy": -1.1,
      "barrier": 1.48,
      "error": 0.04,
      "type": "addition"
    },
    {
      "product": "C=C(O)[C@](P)(Br)[C@H](C)/C=C(/F)Br",
      "reaction_energy": -0.67,
      "barrier": 1.72,
      "error": 0.04,
      "type": "addition"
    }
  ]
}

* * *

{
  "reactant": "C/C([O-])=C\\C(=O)CCO",
  "reactions_ev": [
    {
      "product": "C/C([O-])=C\\C(O)=C\\CO",
      "reaction_energy": 1.25,
      "barrier": 2.52,
      "error": 0.02,
      "type": "[1,3] hydrogen shift"
    },
    {
      "product": "CC(=O)CC(=O)C[CH-]O",
      "reaction_energy": 2.73,
      "barrier": 2.88,
      "error": 0.02,
      "type": "[1,4] hydrogen shift"
    },
    {
      "product": "C=C([O-])CC(=O)CCO",
      "reaction_energy": 0.63,
      "barrier": 2.99,
      "error": 0.02,
      "type": "[1,3] hydrogen shift"
    },
    {
      "product": "C=O.CC(=O)/C=C(\\C)[O-]",
      "reaction_energy": 0.8,
      "barrier": 3.29,
      "error": 0.02,
      "type": "loss of formaldehyde"
    },
    {
      "product": "CC([O-])=C=C=O.CCO",
      "reaction_energy": 1.35,
      "barrier": 3.49,
      "error": 0.02,
      "type": "loss of ethanol"
    }
  ]
}